Easiest reactions found, calculated (gas phase, no zero-point energy; products apart; ±0.6 kcal/mol)

Start: CB(C)CCC(C)=O
* C=CC(C)=O.CBC, ΔE = +34.3 kcal/mol, activation energy 38.2 kcal/mol
* CB(C)C/C=C(\C)O, ΔE = +11.8 kcal/mol, activation energy 70.1 kcal/mol  ([1,3] hydrogen shift)
* C=C(O)CCB(C)C, ΔE = +12.9 kcal/mol, activation energy 70.4 kcal/mol  ([1,3] hydrogen shift)
* CB1CCC(C)(O)C1, ΔE = -0.1 kcal/mol, activation energy 78.6 kcal/mol